Lowest calculated barriers found (gas phase, electronic energies; relative to separate molecules; products in contact; machine-learned potential, ±4 kJ/mol)

Start: C=CNOCC.CCOC1=CN1
- CCO/N=C/CC1(OCC)[CH-][NH2+]1: Ea = 98 kJ/mol, ΔE -134 kJ/mol
- C=C[N-]OCC.CCOC1=C[NH2+]1: Ea = 120 kJ/mol, ΔE +94 kJ/mol